Computed reactions, easiest found (gas phase, electronic energies; products apart; from a machine-learned potential)

Reactions of C#CC(=N)[C@@](Cl)(OC)[C@@H](C)N

| product | barrier (kcal/mol) | reaction energy (kcal/mol) |
|---|---|---|
| [CH-]=C1[NH2+][C@H](C)[C@](Cl)(OC)C1=N | 32 ± 1 | 28 ± 1 |
| C#CC(=N)/C(OC)=C(/C)N.Cl | 48 ± 1 | 6 ± 1 |
| C#C/C(N)=C(\Cl)C(C)N.C=O | 51 ± 1 | 12 ± 1 |
| C=C1CO[C@@](Cl)([C@@H](C)N)C1=N | 66 ± 2 | -39 ± 1 |